[R]CC(=O)Cl with boron trifluoride: computed barriers for 7 substituents R (gas phase, no zero-point energy; relative to separate molecules; lowest routes found; ±0.8 kcal/mol)

R = methoxymethyl: COCCC(=O)Cl.FB(F)F → COCCC(F)(Cl)OB(F)F

| R | barrier relative to R = H (kcal/mol) | reaction energy (kcal/mol) |
|---|---|---|
| 2-thienyl | -0.9 | +4.4 |
| ethyl | -0.4 | +5.5 |
| ethynyl | +0.4 | +4.7 |
| trifluoromethoxy | +3.4 | +5.0 |
| 2-furyl | -0.5 | +4.7 |
| methoxymethyl | +2.7 | +7.1 |
| H | 0.0 | +6.1 |
(R = H: 25.1 kcal/mol)